[4+2] cycloaddition, calculated reaction energy and barrier (electronic energies, gas phase; relative to separate molecules; ±0.9 kcal/mol)

reaction energy, barrier in kcal/mol
- FC1=C(Br)C1.NC(O)=C=C=S → N[C@@]1(O)C#CS[C@]2(F)C[C@@]21Br: -17, 23
- BCC1=CN1C.Oc1nccs1 → BC[C@@]12[C@@H]([C@@H]3C=N[C@@]1(O)S3)N2C: -30, 23
- COC1=C(C)C1.O=NC1=C(O)C1 → CO[C@@]12C[C@]1(C)ON=C1C[C@@]12O: -71, 8
- C=C(Cl)C(=O)O.OC/C=C\CF → OC[C@@H]1OC(O)=C(Cl)C[C@@H]1CF: -20, 26
- CC(C)N=C=N.Cc1cnncn1 → CC(C)N1C(=N)N2C=NC1(C)C=N2: 6, 37
- C#Cc1ccnn1Cl.C=NC#CPC → CPC1=C=NCC(c2ccnn2Cl)=C1: -35, 24